Calculated relative energies of isomers, kcal/mol (gas phase, no zero-point energy; best shapes found; machine-learned potential, ±0.6 kcal/mol)

| isomer | energy |
|---|---|
| C=NC1(O)NCC(=S)N1C | 0.0 |
| C/N=C(\O)N1CSC(=N)C1 | 3.7 |
| CC(=N)N(C)/C(O)=N\C=S | 5.9 |
| CN1C(=O)NCSC12CN2 | 7.6 |
| C=NC1SCN=C(O)N1C | 10.1 |
| CN1C(O)=NCSC12CN2 | 18.3 |
| CNC1(SCN=C=O)CN1 | 22.8 |
| CN(C1=NC1)/C(O)=N\CS | 42.4 |

| isomer | energy |
|---|---|
| C=CC(C)(N)CO | 0.0 |
| C[C@@H]1OC[C@]1(C)N | 6.4 |
| C[C@@H]1N[C@@]1(C)CO | 7.2 |
| C[C@@H]1O[CH-][C@]1(C)[NH3+] | 81.4 |

| isomer | energy |
|---|---|
| CCC1=C[C@@H](N)O[C@H]1CC | 0.0 |
| C=C(CC)C(CC)OC=N | 8.3 |
| CC/C(=C/C=N)C(O)CC | 11.4 |
| CC[C@@H]1O[C@@]2(N)C[C@@]12CC | 27.8 |

| isomer | energy |
|---|---|
| C=NC(=O)OCC(=N)O | 0.0 |
| C=NC(=O)ONC(C)=O | 26.3 |
| O=C=NCC/C(O)=[NH+]/[O-] | 27.8 |
| C=NC(=O)ONC(=C)O | 47.0 |

| isomer | energy |
|---|---|
| CC(C)CCC(O)(F)Br | 0.0 |
| CO[C@@H](F)CC[C@@H](C)Br | 9.7 |
| CCCCC(F)(Br)OC | 10.6 |

| isomer | energy |
|---|---|
| COC(=S)/C=C/C=O | 0.0 |
| COC(=S)/C=C\C=O | 3.4 |
| COC(=S)C=C=CO | 24.3 |
| COC(S)=C=C=CO | 48.1 |
| COC1(S)C=C1C=O | 50.0 |

| isomer | energy |
|---|---|
| Nc1ncccc1F | 0.0 |
| Nc1cc[nH+][c-]c1F | 40.8 |
| [C-]#[N+]/C=C\C(N)=C\F | 56.4 |
| NC1=C(F)[C]N=CC1 | 83.9 |
| NC1C=CN=C=C1F | 89.1 |
| N[C@@H]1C(F)=C2N=C[C@@H]21 | 115.2 |

| isomer | energy |
|---|---|
| C[C@@H](N)C(=O)[C@@H](C)F | 0.0 |
| C/C(F)=C(/O)C(C)N | 9.4 |
| C[C@@H](F)[C@]1(O)N[C@@H]1C | 18.1 |
| C[CH-]/[NH+]=C(\O)C(C)F | 45.7 |
| C[CH-]/[NH+]=C(/O)C(C)F | 47.2 |

| isomer | energy |
|---|---|
| COCC1=C(C)C(C)CC1 | 0.0 |
| C[C@@H]1CCC2(COC2)[C@@H]1C | 5.0 |
| COC[C@@H]1[C@@H]2C[C@@H](C)[C@]12C | 31.1 |

| isomer | energy |
|---|---|
| C[C@@H]1OCN[C@]1(C)N | 0.0 |
| C[C@@H]1OCNC[C@H]1N | 1.2 |
| C[C@@H]1O[C@H](N)[C@]1(C)N | 7.7 |
| CC(=N)C(C)OCN | 8.0 |
| C=C(N)C(C)OCN | 9.7 |
| [CH-]=C([NH3+])C(C)OCN | 81.5 |